Calculated relative energies of isomers, kcal/mol (gas phase, electronic energies; best shapes found; ±0.6 kcal/mol)

| isomer | energy |
|---|---|
| CC#CCC(=O)/C=C(\C)[O-] | 0.0 |
| CC(=O)C1C(=O)C[C-]=C1C | 17.0 |
| C/[C-]=C1/CC(=O)C1C(C)=O | 42.4 |

---

| isomer | energy |
|---|---|
| N=C(CCl)/C(CN)=N\O | 0.0 |
| NC1(CCl)NC/C1=N/O | 13.4 |
| N[C@]1(CCl)NC[C@H]1N=O | 25.7 |